Calculated reactions, lowest barriers found (electronic energies, gas phase; reactants and products apart; ±0.5 kcal/mol)

Reactant: CCN=C=S.Cl
Product: CCNC(=S)Cl
Reaction energy: -8.4 kcal/mol
Barrier: 24.7 kcal/mol

Reactant: CCN=C=S.Cl
Product: CC/N=C(/S)Cl
Reaction energy: 2.0 kcal/mol
Barrier: 26.0 kcal/mol

---

Reactant: CC(=O)CCN=C=S.Cl
Product: CC(=O)CC/N=C(/S)Cl
Reaction energy: 1.5 kcal/mol
Barrier: 25.2 kcal/mol

Reactant: CC(=O)CCN=C=S.Cl
Product: C.O=C(Cl)CCN=C=S
Reaction energy: -0.9 kcal/mol
Barrier: 61.9 kcal/mol